Computed reactions and barriers (electronic energies, gas phase; products apart; closed-shell steps only; from a machine-learned potential)

reactant: Cl/C(=C(\Br)[OH:3])[CH2:2][NH2:1]
product: ClC(C(Br)=[O:3])=[CH2:2].[NH3:1]
bonds: broken N1-C2, O3-H4; formed N1-H4
barrier: 18.1 ± 0.5 kcal/mol
reaction energy: 1.3 ± 0.5 kcal/mol

reactant: NC/C(Cl)=[C:1](\[OH:2])[Br:3]
product: NCC(Cl)=[C:1]=[O:2].[BrH:3]
bonds: broken C1-Br3, O2-H4; formed Br3-H4
barrier: 52.9 ± 0.5 kcal/mol
reaction energy: 18.7 ± 0.5 kcal/mol

reactant: N[CH2:1]/C(Cl)=C(/Br)[OH:2]
product: N/[CH:1]=C(/Cl)C(Br)=[O:2].[H:3][H:4]
bonds: broken C1-H3, O2-H4; formed H3-H4
barrier: 56.5 ± 0.5 kcal/mol
reaction energy: 9.5 ± 0.5 kcal/mol


reactant: C=C1N=C[B:1]2C(=C1Br)[CH2:2]2
product: [CH2-]C1=C(Br)C(=[CH2:2])[B+:1]C=N1
bonds: broken B1-C2
barrier: 22.5 ± 2.1 kcal/mol
reaction energy: 16.8 ± 2.1 kcal/mol

reactant: C=C1N=C[B:1]2[CH2:2][C:3]2=C1Br
product: C=C1N=C[BH:1][CH:2]=[C:3]=C1Br
bonds: broken B1-C3, C2-H4; formed B1-H4
barrier: 30.4 ± 0.6 kcal/mol
reaction energy: -1.5 ± 0.7 kcal/mol

reactant: Br[C:4]1=[C:3]2C[B:2]2C=NC1=[CH2:1]
product: Br[C:4]12C3=[N+]=C[B-:2]14C[C:3]42[CH2:1]3
bonds: formed C1-C3, B2-C4
barrier: 63.5 ± 0.6 kcal/mol
reaction energy: 53.6 ± 2.1 kcal/mol


reactant: C[N:3](/C=[CH:4]/F)[CH2:2][CH3:1]
product: C/[N:3]=C/[CH2:4]F.[CH2:1]=[CH2:2]
bonds: broken C1-H5, C2-N3; formed C4-H5
barrier: 56.8 ± 0.5 kcal/mol
reaction energy: 16.7 ± 0.5 kcal/mol

reactant: C[N:3](/C=[CH:4]/F)[CH2:2][CH3:1]
product: C/[N:3]=C\[CH2:4]F.[CH2:1]=[CH2:2]
bonds: broken C1-H5, C2-N3; formed C4-H5
barrier: 61.0 ± 0.6 kcal/mol
reaction energy: 20.3 ± 0.5 kcal/mol

reactant: CN(/C=[CH:3]/F)[CH2:2][CH3:1]
product: C[N+]([CH-][CH:3](F)[CH3:1])=[CH2:2]
bonds: broken C1-C2; formed C1-C3
barrier: 74.2 ± 0.5 kcal/mol
reaction energy: 20.0 ± 0.5 kcal/mol

reactant: CCN(C)/[CH:1]=[CH:2]/[F:3]
product: CCN(C)[C:1]#[CH:2].[FH:3]
bonds: broken C1-H4, C2-F3; formed F3-H4
barrier: 75.9 ± 0.5 kcal/mol
reaction energy: 25.8 ± 0.5 kcal/mol